Isomers by computed energy, kcal/mol (electronic energies, gas phase; best shapes found; ±0.5 kcal/mol)

| isomer | energy |
|---|---|
| C=C1CN(C)[C@H](C=O)[C@@H]1O | 0.0 |
| C=C1CN(C)[C@@H]2[C@H](O)O[C@H]12 | 7.9 |
| C=C(C=O)CN(C)/C=C\O | 12.4 |
| C=N[C@@H]1[C@H](O)O[C@@H]1C(=C)C | 14.1 |
| C=C1C[NH+](C)[CH-]C1OC=O | 35.2 |

| isomer | energy |
|---|---|
| N=C1CC=C(Br)O1 | 0.0 |
| N=C/C=C\C(=O)Br | 0.0 |
| BrC1=CCN=CO1 | 6.6 |
| N=C=CCC(=O)Br | 7.2 |
| N=C1CC1C(=O)Br | 18.9 |
| C/C=C(/Br)OC#N | 23.1 |
| BrC1=C[C@@H]2N[C@@H]2O1 | 26.3 |